Isomers, calculated energies in kJ/mol (gas phase, no zero-point energy; best shapes found; from a machine-learned potential, ±3 kJ/mol)

C=CC=C=C=C=S < S=C=C=C1C=CC1 < S=C=CC1=CC=C1
0, 15, 118

CC1=NOC(C)(F)C(C)=N1 < CC1=NOC(C)(F)CC=N1 < CC1=NC[C@H]2N1O[C@]2(C)F < CC1=NO[C@](C)(F)[C@H]2CN12
0, 36, 67, 97

CCC(CC(N)=O)OC(C)=O < CCC(CC(=N)O)OC(C)=O < CC[C@H]1C=C(N)O[C@](C)(O)O1
0, 53, 123

CSCC(Cl)OC(C)=O < CSC(CCl)OC(C)=O < C=C(O)OC(CCl)SC
0, 4, 121

CC1=NCNCN1 < CC1=NCNC1N < CC1(N)C=NCN1 < C=C1NCNC1N < C[C@]12NCN[C@H]1N2 < C=N[C@H]1N[C@@]1(C)N < C=N[C@]1(C)N[C@@H]1N < CC1=NC1NCN < CC1(NCN)C=N1
0, 8, 19, 49, 105, 125, 129, 168, 186

C=CC1CCN(C)C1=S < CN1CCC2=C1SCC2 < CN1CCC2=CCSC21 < C=CC1=C(S)N(C)CC1 < C=CC1=C([S-])[NH+](C)CC1 < C=CC(C=S)C/C=N/C < C=CC([C]S)CCN=C
0, 26, 43, 66, 102, 134, 341